Calculated reactions (gas phase, electronic energies; ±0.7 kcal/mol)

CC1(CC(=N)Br)[S:1][C:2]1(N)[NH2:3] → CC(CC(=N)Br)([SH:1])[C:2](N)=[NH:3] (rearrangement): broken S1-C2, N3-H4; formed S1-H4; Ea = 36.3 kcal/mol

N=C(Br)C[C:2]1([CH3:1])C(N)(N)[S:3]1 → N=C(Br)C[C:2](C(N)(N)[SH:3])=[CH2:1] (rearrangement): broken C1-H4, C2-S3; formed S3-H4; Ea = 60.7 kcal/mol

* * *

S[C@@H]1[C@H](Br)CC2=C[C@H:1]1[O:2]2 → S[C@@H]1[C@H](Br)CC(=[O:2])C=[CH:1]1 (ring opening): broken C1-O2; Ea = 17.2 kcal/mol